Loss of ethanol, calculated (electronic energies, gas phase; products apart; closed-shell steps only; from a machine-learned potential)

barrier, reaction energy in kcal/mol
CCOC(=N)S[SiH](C)CN | CCO.C[SiH]1CNC(=N)S1 | 56.0 ± 0.7 | 2.8 ± 0.7
CCON(CS)C(C)O | CC(O)/N=C\S.CCO | 59.5 ± 0.6 | -18.9 ± 0.6
CCON(CS)C(C)O | C/C(O)=N/CS.CCO | 64.2 ± 2.1 | -27.2 ± 0.6
CCON(CS)C(C)O | CC(O)/N=C/S.CCO | 64.8 ± 0.6 | -19.0 ± 0.6
CCOC(=N)S[SiH](C)CN | CCO.C[SiH](CN)SC#N | 67.0 ± 0.7 | 14.1 ± 0.7
CCOCC(F)CC | C=C(F)CC.CCO | 77.0 ± 0.6 | 14.1 ± 0.6